Calculated reaction energies (gas phase, no zero-point energy; reactants and products apart; closed-shell steps only; machine-learned potential, ±0.03 eV)

**C1=C2CSCC12.C=C1OS1**
  S=C1C[C@H]2[C@@H]3CSC[C@@]32O1   ΔE -4.88 eV
  S=C1C[C@]23CSC[C@H]2[C@@H]3O1   ΔE -4.85 eV
  O=C1C[C@H]2[C@@H]3CSC[C@@]32S1   ΔE -5.60 eV
**C=CC1(CN)NOCCO1**
  C=C/C(CN)=N\OCCO   ΔE -0.03 eV
  C/C=C1/NOCCO1.C=N   ΔE 1.09 eV
  C=CONC(O)(C=C)CN   ΔE 0.26 eV
**ClCC1CC=N1.FC1=CCC1S**
  F[C@]1([C@@H]2CC(CCl)=N2)CC[C@@H]1S   ΔE -1.51 eV  (addition)
  F[C@H]1[C@H]([C@H]2CC(CCl)=N2)C[C@H]1S   ΔE -1.44 eV  (addition)
  F[C@]1([C@H]2C[C@@H](CCl)N2)C=C[C@@H]1S   ΔE -1.02 eV  (addition)
  FC1=C(S)C[C@H]1N1CC[C@@H]1CCl   ΔE -0.89 eV  (addition)